Easiest computed reactions found for CN(C)CC#N, by partner (electronic energies, gas phase; reactants and products apart; closed-shell steps only; machine-learned potential, ±0.6 kcal/mol)

hydroxyborane: BN=C(O)CN(C)C, barrier 28.6 kcal/mol, ΔE -2.3 kcal/mol
1-methoxybutadiene: COC1C=CCN=C1CN(C)C, barrier 34.4 kcal/mol, ΔE -18.4 kcal/mol
N,N-dimethylvinylamine: CC(N=C=CN(C)C)N(C)C, barrier 36.5 kcal/mol, ΔE 9.8 kcal/mol
trimethylamine: CN(C)C.CN(C)C=C=N, barrier 38.0 kcal/mol, ΔE 29.1 kcal/mol
hydrogen chloride: CN(C)CC(=N)Cl, barrier 38.4 kcal/mol, ΔE -3.0 kcal/mol
hydrogen sulfide: CN(C)CC(=N)S, barrier 48.6 kcal/mol, ΔE -6.7 kcal/mol
silane: CN(C)C/C=N/[SiH3], barrier 51.4 kcal/mol, ΔE -19.1 kcal/mol
methanol: COC(=N)CN(C)C, barrier 52.7 kcal/mol, ΔE -14.1 kcal/mol
methylamine: CNC(=N)CN(C)C, barrier 52.8 kcal/mol, ΔE -15.9 kcal/mol
hydroxylamine: CN(C)CC(=N)ON, barrier 52.8 kcal/mol, ΔE -12.0 kcal/mol